Calculated reactions (gas phase, electronic energies; relative to separate molecules; closed-shell steps only)

Reactant: NO[C]C1=CC1.NSC1(O)CC1
Product: NOC(NSC1(O)CC1)C1=CC1
Barrier: 15.0 ± 0.8 kcal/mol

* * *

Reactant: OC1(S)CCCC(=S)O1
Product: O=C(S)CCCC(O)=S
Barrier: 24.2 ± 0.7 kcal/mol

Reactant: OC1(S)CCCC(=S)O1
Product: O=C(S)CCCC(=O)S
Barrier: 24.7 ± 0.7 kcal/mol

Reactant: OC1(S)CCCC(=S)O1
Product: OC(=S)CCCC(O)=S
Barrier: 34.7 ± 0.6 kcal/mol

Reactant: OC1(S)CCCC(=S)O1
Product: O=C1CCCC(=S)O1.S
Barrier: 43.5 ± 0.6 kcal/mol

Reactant: OC1(S)CCCC(=S)O1
Product: O=C(S)CC/C=C(/O)S
Barrier: 48.4 ± 0.7 kcal/mol

* * *

Reactant: NCC1(O)OCNO1
Product: NCC(=O)ONCO
Barrier: 44.6 ± 0.6 kcal/mol

Reactant: NCC1(O)OCNO1
Product: NCC(=O)OCNO
Barrier: 50.2 ± 0.6 kcal/mol

Reactant: NCC1(O)OCNO1
Product: N=COC(O)(O)CN
Barrier: 65.2 ± 2.1 kcal/mol